Partners for N#CCC=C=O: lowest calculated barriers found (gas phase, no zero-point energy; relative to separate molecules; closed-shell steps only; machine-learned potential)

| partner | products | barrier (kcal/mol) | reaction energy (kcal/mol) |
|---|---|---|---|
| hydrazine | N#CC/C=C(\[O-])[NH2+]N | -3.6 ± 0.6 | -6.2 ± 0.6 |
| ozone | N#CCC1OOOC1=O | 7.4 ± 0.6 | -70.6 ± 0.7 |
| formonitrile oxide | O=C=CCc1ncno1 | 14.0 ± 0.6 | -54.2 ± 0.6 |
| ammonia | N#CC/C=C(/N)O | 20.7 ± 0.5 | -17.7 ± 0.5 |
| hydrazoic acid | [N-]=[N+]=NC(=N)CC=C=O | 21.8 ± 0.6 | -10.2 ± 0.6 |
| water | N#CCC=C(O)O | 31.4 ± 0.5 | -15.2 ± 0.5 |
| methylamine | CNC(=O)CCC#N | 33.0 ± 0.6 | -46.7 ± 0.6 |
| aniline | N#CCCC(=O)Nc1ccccc1 | 34.0 ± 0.9 | -42.2 ± 0.9 |
| ethanol | CCOC(=O)CCC#N | 34.5 ± 0.6 | -45.0 ± 0.6 |
| hydrogen sulfide | N#CCCC(=O)S | 34.5 ± 0.5 | -33.5 ± 0.5 |
| hydrogen cyanide | N#CCC1N=CC1=O | 36.6 ± 2.1 | -3.9 ± 0.6 |
| hydroxylamine | N#CCCC(=O)ON | 40.7 ± 0.6 | -42.0 ± 0.6 |